Computed reactant, transition state and product (electronic energies, gas phase; ±0.6 kcal/mol)

C[C@H]1C[C@](C)(O)SC1(O)O → C[C@@H](C[C@](C)(O)S)C(=O)O

22
reactant, positions in Å
C -1.88 0.54 -1.56
C -0.58 0.55 -0.76
C -0.74 0.19 0.71
C 0.65 0.17 1.32
C 0.75 -0.59 2.63
O 1.01 1.53 1.51
S 1.71 -0.62 0.05
C 0.45 -0.44 -1.31
O -0.19 -1.63 -1.59
O 1.08 -0.02 -2.49
H -1.68 0.71 -2.61
H -2.39 -0.41 -1.46
H -2.54 1.33 -1.20
H -0.12 1.54 -0.82
H -1.36 0.91 1.24
H -1.20 -0.80 0.80
H 0.13 -0.09 3.38
H 1.77 -0.61 2.99
H 0.41 -1.61 2.51
H 1.95 1.57 1.70
H 0.48 -2.25 -1.92
H 1.69 0.69 -2.27

22
transition state, 34.5 kcal/mol above the reactant
C -2.04 0.55 -1.32
C -0.61 0.42 -0.80
C -0.58 -0.01 0.67
C 0.81 0.19 1.27
C 0.84 -0.30 2.71
O 1.03 1.60 1.25
S 2.03 -0.70 0.26
C 0.16 -0.51 -1.70
O -0.47 -1.57 -2.11
O 1.21 -0.16 -2.34
H -2.06 0.82 -2.38
H -2.59 -0.38 -1.19
H -2.54 1.33 -0.76
H -0.10 1.38 -0.86
H -1.30 0.60 1.21
H -0.87 -1.06 0.76
H 0.09 0.23 3.30
H 1.82 -0.12 3.14
H 0.64 -1.37 2.75
H 1.99 1.72 1.20
H 0.12 -2.05 -2.71
H 1.82 0.07 -1.50

22
product, -6.3 kcal/mol relative to the reactant
C -2.03 0.72 -1.32
C -0.57 0.47 -0.93
C -0.49 -0.05 0.50
C 0.84 0.18 1.22
C 0.77 -0.36 2.64
O 1.05 1.58 1.22
S 2.26 -0.68 0.43
C 0.03 -0.48 -1.95
O -0.50 -1.72 -1.87
O 0.85 -0.18 -2.78
H -2.11 1.05 -2.35
H -2.61 -0.20 -1.21
H -2.45 1.48 -0.67
H -0.01 1.40 -1.02
H -1.24 0.49 1.09
H -0.73 -1.11 0.54
H -0.05 0.12 3.16
H 1.69 -0.15 3.17
H 0.60 -1.44 2.64
H 1.93 1.74 1.58
H -0.06 -2.24 -2.56
H 2.25 0.02 -0.71

Bond lengths, start to saddle to product (Å; atoms in order): S7-C8 1.86, 2.72, 3.27; O10-H22 0.96, 1.07, 2.51; S7-H22 2.66, 1.93, 1.34


NC(=O)C1C=N1 → [C-]#[N+]CC(N)=O

10
reactant, positions in Å
C 0.17 -1.48 0.79
N 0.59 -0.56 1.53
C -0.66 -0.30 0.65
C -0.51 0.62 -0.51
N 0.78 0.82 -0.94
O -1.48 1.12 -1.05
H 0.41 -2.49 0.52
H -1.61 -0.23 1.15
H 1.53 0.64 -0.31
H 0.90 1.55 -1.61

10
transition state, 41.5 kcal/mol above the reactant
C 0.65 -1.41 1.09
N 0.41 -0.29 1.65
C -0.61 -0.30 0.62
C -0.43 0.52 -0.60
N 0.86 0.86 -0.88
O -1.38 0.81 -1.30
H -0.04 -1.73 0.21
H -1.62 -0.57 0.90
H 1.56 0.80 -0.17
H 1.00 1.50 -1.65

10
product, -18.7 kcal/mol relative to the reactant
C 1.36 -1.42 1.65
N 0.41 -1.05 1.08
C -0.71 -0.57 0.35
C -0.39 0.55 -0.64
N 0.89 0.97 -0.67
O -1.28 0.99 -1.33
H -1.15 -1.39 -0.22
H -1.46 -0.20 1.04
H 1.60 0.58 -0.08
H 1.12 1.72 -1.30

Bond lengths, start to saddle to product (Å; atoms in order): C1-C3 1.45, 1.74, 2.59; C1-H7 1.08, 1.17, 3.13; C3-H7 2.44, 1.60, 1.09